[R]C#C with aniline (addition): calculated barriers against R (gas phase, electronic energies; relative to separate molecules; lowest routes found; ±4 kJ/mol)

R = acetyl: C#CC(C)=O.Nc1ccccc1 → CC(=O)/C=C/C1C=CC=CC1=N

R,barrier / kJ/mol,reaction energy / kJ/mol
carbamoyl,179,-59
hydroxymethyl,162,-46
carboxymethyl,183,-47
cyano,167,-57
acetyl,168,-56